Lowest calculated barriers found (electronic energies, gas phase; relative to separate molecules; machine-learned potential, ±0.03 eV)

reactant: C=C1[SiH2]C1F.CNNCCO
product: CNN(CCO)C[C@H]1[SiH2][C@H]1F
barrier: 1.52 eV
reaction energy: -1.09 eV

reactant: C=C1[SiH2]C1F.CNNCCO
product: CNN(CCO)[C@]1(C)[SiH2][C@H]1F
barrier: 1.66 eV
reaction energy: -1.01 eV